Computed reactions and their energies (gas phase, electronic energies; reactants and products apart; closed-shell steps only; ±0.6 kcal/mol)

# C/N=C1/CC1Br.CC1=CN(N)C1

| product | reaction energy (kcal/mol) |
|---|---|
| C=N[C@@]1([C@@H]2[C@@H](C)CN2N)C[C@H]1Br | -40.8 |

* * *

# C=CN.N[C@@H]1[C@@H]2CON12

| product | reaction energy (kcal/mol) |
|---|---|
| C[C@@H](N)N[C@@H]1[C@@H]2CON12 | -17.2 |
| NCCN[C@@H]1[C@@H]2CON12 | -12.5 |

* * *

# CCO/C(C)=C(\O)NC

| product | reaction energy (kcal/mol) |
|---|---|
| CCO/C(C)=C(\[O-])[NH2+]C | +23.7 |
| C=C.CNC(O)C(C)=O | +5.2 |
| CCC(O)(NC)C(C)=O | -24.8 |